Computed activation energies (gas phase, no zero-point energy; closed-shell steps only; ±3 kJ/mol)

Reactions of CS(=O)(=O)CC(O)(C#N)CCl
1. C=S(C)(=O)O.N#CC(=O)CCl; activation energy 244 kJ/mol
2. C=S(=O)(O)CC(O)(C#N)CCl; activation energy 277 kJ/mol
3. CS(=O)(=O)CC(=O)CCl.[C-]#[NH+]; activation energy 295 kJ/mol
4. CS(=O)(=O)/C=C(\C#N)CCl.O; activation energy 307 kJ/mol
5. CS(=O)(=O)C/C(C#N)=C\Cl.O; activation energy 329 kJ/mol
6. C=S1(=O)CC(O)(CCl)C(=N)O1; activation energy 360 kJ/mol
7. C=S(C)(=O)O.N#C/C(O)=C\Cl; activation energy 385 kJ/mol